Lowest calculated barriers found (gas phase, no zero-point energy; relative to separate molecules; products apart, ions in contact; closed-shell steps only; machine-learned potential)

CC(=O)O/C=C/C1CC1

| product | barrier (eV) | reaction energy (eV) |
|---|---|---|
| CC(=O)OC1C=CCC1 | 2.40 ± 0.09 | -1.10 ± 0.02 |
| CC(=O)C(C=O)C1CC1 | 2.47 ± 0.02 | +0.08 ± 0.02 |
| C#CC1CC1.CC(=O)O | 2.66 ± 0.02 | +1.12 ± 0.02 |
| C=C/C=C\COC(C)=O | 2.74 ± 0.09 | -0.37 ± 0.02 |
| C=C=O.O=CCC1CC1 | 2.95 ± 0.02 | +1.27 ± 0.02 |
| C=C=O.O/C=C/C1CC1 | 3.27 ± 0.02 | +1.61 ± 0.02 |
| C=C(O)O/C=C/C1CC1 | 3.35 ± 0.02 | +1.13 ± 0.02 |


CC(O)N1NC=C(O)OC1=N

| product | barrier (eV) | reaction energy (eV) |
|---|---|---|
| CC=O.NC1=NNC=C(O)O1 | 0.95 ± 0.03 | +0.57 ± 0.03 |
| CC(O)N=C=N.N=CC(=O)O | 1.58 ± 0.03 | -0.70 ± 0.03 |
| CC(O)N(NC=C=O)C(=N)O | 2.26 ± 0.03 | +0.33 ± 0.03 |


NC/C=C(/Cl)C1CC1

| product | barrier (eV) | reaction energy (eV) |
|---|---|---|
| CC/C=C(Cl)/C=C/N | 2.70 ± 0.02 | -0.78 ± 0.02 |
| C=C/C=C(/Cl)CCN | 3.78 ± 0.09 | -0.52 ± 0.02 |


CC(C)C(C)C(C)(C)CBr

| product | barrier (eV) | reaction energy (eV) |
|---|---|---|
| Br.C[C@H]1CCC(C)(C)[C@H]1C | 3.00 ± 0.03 | +0.12 ± 0.03 |
| C=C(C)C(C)C(C)C.CBr | 3.87 ± 0.09 | +0.94 ± 0.03 |
| C=C(C)CBr.CCC(C)C | 4.79 ± 0.03 | +0.85 ± 0.03 |


CC(O)C(C)(C)C#CF

| product | barrier (eV) | reaction energy (eV) |
|---|---|---|
| CC(C)=C=CF.CC=O | 1.84 ± 0.03 | -0.02 ± 0.03 |
| C=CO.CC(C)=C=CF | 2.33 ± 0.03 | +0.38 ± 0.03 |
| CC1/C(=C(\O)F)C1(C)C | 2.58 ± 0.03 | -0.76 ± 0.03 |
| CC(C)C#CF.CC=O | 3.89 ± 0.03 | +0.66 ± 0.03 |
| C.CC(C)(C#CF)C=O | 4.00 ± 0.03 | +0.56 ± 0.03 |


OCC/C(=C\B(O)O)C1CC1

| product | barrier (eV) | reaction energy (eV) |
|---|---|---|
| C=C(CCOB(O)O)C1CC1 | 2.01 ± 0.03 | -0.90 ± 0.03 |
| C=C(CB(O)O)C1CC1.C=O | 2.03 ± 0.03 | +1.11 ± 0.03 |
| C=CC/C(=C/B(O)O)CCO | 2.94 ± 0.09 | -0.02 ± 0.03 |
| C=C/C(=C\B(O)O)C1CC1.O | 3.22 ± 0.03 | +0.58 ± 0.03 |
| C=C(C)/C(=C/B(O)O)CCO | 3.49 ± 0.09 | -0.43 ± 0.03 |
| OB(O)[C@H]1OCC[C@H]1C1CC1 | 3.51 ± 0.03 | -0.07 ± 0.03 |
| C/C(=C\B(O)O)C1CC1.C=O | 4.21 ± 0.03 | +0.99 ± 0.03 |
| CCO.OB(O)C#CC1CC1 | 4.96 ± 0.03 | +1.42 ± 0.03 |


C(=C\C1CC1)/C1CC1

| product | barrier (eV) | reaction energy (eV) |
|---|---|---|
| C/C=C/C=C/C1CC1 | 2.67 ± 0.09 | -0.49 ± 0.01 |
| C=CC/C=C/C1CC1 | 2.72 ± 0.09 | -0.19 ± 0.01 |
| C=C/C=C\CC1CC1 | 2.79 ± 0.09 | -0.33 ± 0.01 |
| C=C(C)/C=C/C1CC1 | 3.09 ± 0.09 | -0.51 ± 0.01 |
| C(CC1CC1)=C1CC1 | 3.85 ± 0.01 | +0.49 ± 0.01 |


C=CCC#CO.[SiH3][C@H]1C[C@H]1S

| product | barrier (eV) | reaction energy (eV) |
|---|---|---|
| C=CC/C=C(\O)[SiH2][C@H]1C[C@H]1S | 2.00 ± 0.03 | -2.32 ± 0.03 |
| C=CC/C=C(\O)S[C@@H]1C[C@@H]1[SiH3] | 2.03 ± 0.03 | -2.05 ± 0.03 |
| C[C@H](CC#CO)[SiH2][C@H]1C[C@H]1S | 2.51 ± 0.03 | -1.34 ± 0.03 |


CC(N)(S)C(=C=NN)CN

| product | barrier (eV) | reaction energy (eV) |
|---|---|---|
| CC([NH3+])([S-])C(=C=NN)CN | 1.11 ± 0.03 | +0.55 ± 0.03 |
| CC(N)=S.NCC#CNN | 1.96 ± 0.03 | +0.88 ± 0.03 |
| C=C(S)C(=C=NN)CN.N | 3.32 ± 0.03 | +0.60 ± 0.03 |


CON(S)CNC#CSC

| product | barrier (eV) | reaction energy (eV) |
|---|---|---|
| CON1CN/C(=C\SC)S1 | 1.52 ± 0.03 | -1.61 ± 0.03 |
| CO.CSC#CNCN=S | 1.57 ± 0.03 | -0.11 ± 0.09 |
| CSC#CNCN=[SH+].C[O-] | 1.93 ± 0.09 | +1.88 ± 0.09 |
| C=NC#CSC.CONS | 2.40 ± 0.03 | +0.90 ± 0.03 |
| CON(S)C/N=C\[C]SC | 3.05 ± 0.03 | +0.90 ± 0.03 |


C(=C\C1CC1)/c1ccco1

| product | barrier (eV) | reaction energy (eV) |
|---|---|---|
| CCC=C=Cc1ccco1 | 2.55 ± 0.09 | +0.21 ± 0.02 |
| C/C=C/C=C/c1ccco1 | 2.55 ± 0.09 | -0.50 ± 0.02 |
| C=CC/C=C/c1ccco1 | 2.62 ± 0.09 | -0.23 ± 0.02 |
| C=C(C)/C=C/c1ccco1 | 3.07 ± 0.09 | -0.57 ± 0.02 |
| C1=CO/C(=C/[C@@H]2[C@@H]3C[C@H]23)C1 | 3.51 ± 0.02 | +1.61 ± 0.02 |
| C1=CO/C(=C/C=C2CC2)C1 | 3.69 ± 0.02 | +1.10 ± 0.02 |
| C1=C[C@H]2OC1=C[C@H]2C1CC1 | 3.75 ± 0.02 | +3.32 ± 0.02 |
| C(=CC1CC1)=C1C=CCO1 | 4.36 ± 0.02 | +1.43 ± 0.02 |


CCP(CO)O/C=C(/C)O

| product | barrier (eV) | reaction energy (eV) |
|---|---|---|
| CCP(CO)OCC(C)=O | 1.70 ± 0.03 | -0.22 ± 0.03 |
| C/C=P\CO.CC(O)C=O | 2.26 ± 0.03 | +1.44 ± 0.03 |
| CCP(CO)C(C)(O)C=O | 2.28 ± 0.09 | +0.20 ± 0.03 |
| CCP1COC(C)(O)CO1 | 2.43 ± 0.03 | -0.57 ± 0.03 |
| CC(=O)C=O.CCPCO | 2.59 ± 0.09 | +0.99 ± 0.03 |
| C=C=COP(CC)CO.O | 3.91 ± 0.03 | +1.56 ± 0.03 |